Computed reactions and their energies (electronic energies, gas phase; products apart; closed-shell steps only; ±0.03 eV)

reaction, reaction energy (eV)
CCOCC/C(N)=C(/C)CC>>CCC(C)=C=N.CCOCC  +1.20